Calculated relative energies of isomers, kcal/mol (electronic energies, gas phase; best shapes found; ±0.6 kcal/mol)

COC/C=C1\CN=C1C  0.0
COC/C=C1/CN=C1C  0.3
C=C=NC(=C)CCOC  3.4
C=C1NC/C1=C\COC  6.7
C=C=C(CCOC)N=C  13.7
C#CC1(CCOC)CN1  24.1
C=C1N2CC12CCOC  31.0

O=[N+]([O-])c1ccc(CCl)cc1  0.0
O=NOc1ccc(CCl)cc1  1.5
[O-][N+]1=C2C=CC(CCl)=CC2O1  55.4
O=[N+]1C2=CC=C(CCl)[C@@H]([O-])[C@H]21  127.7